Calculated reactions, lowest barriers found (gas phase, electronic energies; products apart; from a machine-learned potential, ±0.4 kcal/mol)

reactant: CC(O)C=C=COCO
product: C=O.CC(O)/C=C/C=O
reaction energy: -8.8 kcal/mol
barrier: 32.9 kcal/mol

reactant: CC(O)C=C=COCO
product: C#CCC(C)O.O=CO
reaction energy: -12.5 kcal/mol
barrier: 47.6 kcal/mol

reactant: CC(O)C=C=COCO
product: C#CCOCO.CC=O
reaction energy: 17.0 kcal/mol
barrier: 50.2 kcal/mol

reactant: CC(O)C=C=COCO
product: C=O.CC(O)C=C=CO
reaction energy: 16.2 kcal/mol
barrier: 53.1 kcal/mol

reactant: CC(O)C=C=COCO
product: CC(O)CC1=COCO1
reaction energy: -23.5 kcal/mol
barrier: 60.7 kcal/mol

reactant: CC(O)C=C=COCO
product: C#CCOCO.C=CO
reaction energy: 26.3 kcal/mol
barrier: 65.0 kcal/mol

reactant: CC(O)C=C=COCO
product: CC=C=C=COCO.O
reaction energy: 18.8 kcal/mol
barrier: 74.1 kcal/mol